Calculated reactions, lowest barriers found (electronic energies, gas phase; reactants and products apart; closed-shell steps only)

reaction, barrier, reaction energy (kcal/mol)
CC(C)COC(Cl)=C=O>>C=C(C)C.O=CC(=O)Cl  36.5 ± 0.6  -12.0 ± 0.6
CC(C)COC(Cl)=C=O>>C[C@H]1CO[C@](Cl)(C=O)C1  50.8 ± 0.6  -34.1 ± 0.6
CC(C)COC(Cl)=C=O>>C[C@H]1CO[C@@](Cl)([C]O)C1  65.4 ± 0.6  14.6 ± 0.6
CC(C)COC(Cl)=C=O>>CC(C)C=O.OC#CCl  68.6 ± 0.6  31.2 ± 0.6
CCB(C)/C=C(/C)N(C)C>>CC[B-]1(C)CC(C)=[N+](C)C1  50.0 ± 0.7  -3.7 ± 0.7
CCB(C)/C=C(/C)N(C)C>>C=C(/C=[B-](/C)CC)[NH+](C)C  69.5 ± 0.8  33.4 ± 0.7
CCB(C)/C=C(/C)N(C)C>>C.C=C1C=[B-](CC)[N+]1(C)C  102.1 ± 0.8  23.3 ± 0.7
CC1=COCON1>>C=O.CC(=N)C=O  18.9 ± 0.5  -20.5 ± 0.5
B[C@H](C)[C@@H](Cl)CSC>>BCl.C/C=C\CSC  13.9 ± 0.6  -3.5 ± 0.6
BC(C#CBr)(CC)CC=C>>CC[C@]1(C#CBr)B[C@@H](C)C1  12.1 ± 0.7  -3.8 ± 0.7
BC(C#CBr)(CC)CC=C>>BC(=C=C(Br)CC=C)CC  25.1 ± 0.7  -15.4 ± 0.7
BC(C#CBr)(CC)CC=C>>BC(=C=CBr)CC=C.C=C  56.2 ± 0.7  14.8 ± 0.7
C#CC(=O)C(CC)SC>>C#C/C(O)=C\CC.C=S  44.6 ± 0.6  34.9 ± 0.6
C#CC(=O)C(CC)SC>>CSC1CCCC1=C=O  80.5 ± 0.6  -26.1 ± 0.6
O=C(O)C(O)(O)NS>>O.O=C([O-])/C(O)=[NH+]/S  29.4 ± 0.6  28.1 ± 0.6
O=C(O)C(O)(O)NS>>O.O=C(O)C(=O)NS  41.3 ± 0.6  1.7 ± 0.6
O=C(O)C(O)(O)NS>>NS.O=C(O)C(=O)O  42.3 ± 0.6  4.9 ± 0.6
O=C(O)C(O)(O)NS>>OC1(O)OC1(O)NS  47.8 ± 0.6  29.5 ± 0.6
O=C(O)C(O)(O)NS>>O.O=C(O)/C(O)=N/S  53.5 ± 0.6  12.0 ± 0.6
O=C(O)C(O)(O)NS>>O.O=C1SNC1(O)O  54.2 ± 0.6  23.2 ± 0.6
O=C(O)C(O)(O)NS>>O.O=C(O)/C(O)=N\S  60.0 ± 0.6  10.2 ± 0.6
CON1CC1C#CCl>>CO.ClC#CC1=NC1  63.8 ± 0.6  -7.2 ± 0.6
CON1CC1C#CCl>>CC(Cl)=C=CCN=O  67.0 ± 0.7  -24.8 ± 0.6
CON1CC1C#CCl>>CO/N=C\C=C=CCl  74.7 ± 2.2  -30.6 ± 0.6
C[C@H](Cl)[C@@H](S)Br.N/C=C(\O)F>>C[C@H](Cl)[C@H](Br)S[C@@](O)(F)CN  43.6 ± 0.8  -24.4 ± 0.8
C[C@]1(Cl)CNO[C@@]1(F)CS>>CC1(Cl)CNO/C1=C\S.F  51.2 ± 0.7  19.7 ± 0.7
C[C@]1(Cl)CNO[C@@]1(F)CS>>CC1=CNOC1(F)CS.Cl  59.4 ± 0.7  14.8 ± 0.7
C[C@]1(Cl)CNO[C@@]1(F)CS>>C=C1CNOC1(F)CS.Cl  60.8 ± 0.7  21.8 ± 0.7
C[C@]1(Cl)CNO[C@@]1(F)CS>>C[C@](Cl)(C=N)[C@](O)(F)CS  64.2 ± 2.1  -29.4 ± 0.7
C[C@]1(Cl)CNO[C@@]1(F)CS>>CC(Cl)(CNO)/C(F)=C/S  74.8 ± 0.7  20.8 ± 0.7
C=C=N[C@](F)(C=C)[C@H](C)P>>CC(P)/C(F)=C/CCC#N  23.3 ± 0.7  -30.2 ± 0.7
C=C=N[C@](F)(C=C)[C@H](C)P>>C=C/C(F)=C(/C)P.CC#N  39.0 ± 0.7  -10.3 ± 0.7
C=C=N[C@](F)(C=C)[C@H](C)P>>C=C=N/C(F)=C/C.CC=P  49.8 ± 0.7  21.1 ± 0.7
C=C=N[C@](F)(C=C)[C@H](C)P>>C=C=N/C(F)=C/C.C=CP  59.8 ± 0.7  23.8 ± 0.7
C=CN(C)C=C.CC#CCC=N>>C=CN(C)C(C)N/C=C/C#CC  32.7 ± 0.9  -17.9 ± 0.8